Computed reactions, easiest found (electronic energies, gas phase; relative to the pair in contact; products in contact; closed-shell steps only)

C[O-].N=Cc1ccc(F)cc1

| product | barrier (kcal/mol) | reaction energy (kcal/mol) |
|---|---|---|
| CO.N=Cc1[c-]cc(F)cc1 | 5.0 ± 0.8 | 3.6 ± 0.8 |

* * *

N=COC(F)(F)F.O=[N+]=O

| product | barrier (kcal/mol) | reaction energy (kcal/mol) |
|---|---|---|
| N#[O+].[O-]/[NH+]=C\OC(F)(F)F | 21.8 ± 0.7 | -3.8 ± 0.7 |
| F[C+](F)F.O=CN[N+](=O)[O-] | 29.6 ± 0.7 | 28.0 ± 0.7 |
| O=[N+](O)/N=C\OC(F)(F)F | 37.2 ± 0.7 | 0.8 ± 0.8 |

* * *

C=N.[Br-]

| product | barrier (kcal/mol) | reaction energy (kcal/mol) |
|---|---|---|
| C#N.[Br-].[H][H] | 72.3 ± 0.2 | 7.5 ± 0.3 |

* * *

CN(C)C=N.[Cl-]

| product | barrier (kcal/mol) | reaction energy (kcal/mol) |
|---|---|---|
| CCl.C[N-]C=N | 48.5 ± 0.4 | 41.7 ± 0.4 |

* * *

N=CBr.[C-]#N

| product | barrier (kcal/mol) | reaction energy (kcal/mol) |
|---|---|---|
| C#N.C#N.[Br-] | 1.6 ± 0.4 | -37.2 ± 0.4 |
| C#N.[Br-].[C-]#[NH+] | 3.0 ± 0.4 | -31.0 ± 0.4 |
| [Br-].[C-]#[N+]C=N | 29.9 ± 0.4 | -18.6 ± 0.4 |

* * *

CCC=N.[Br-]

| product | barrier (kcal/mol) | reaction energy (kcal/mol) |
|---|---|---|
| C=C.C=N.[Br-] | 110.1 ± 0.3 | 25.1 ± 0.3 |

* * *

C=[NH2+].CC(=O)OC=N

| product | barrier (kcal/mol) | reaction energy (kcal/mol) |
|---|---|---|
| C=N.CC(=O)OC=[NH2+] | 4.5 ± 0.6 | 4.1 ± 0.6 |

* * *

N=CF.[Cl-]

| product | barrier (kcal/mol) | reaction energy (kcal/mol) |
|---|---|---|
| C#N.F.[Cl-] | 28.4 ± 0.3 | -24.5 ± 0.3 |
| N=CCl.[F-] | 38.1 ± 0.3 | 24.7 ± 0.3 |
| F.[C-]#[NH+].[Cl-] | 43.8 ± 0.3 | -11.1 ± 0.3 |

* * *

N=CO.O=N[O-]

| product | barrier (kcal/mol) | reaction energy (kcal/mol) |
|---|---|---|
| O.O=NO.[C-]#N | 44.1 ± 0.4 | -0.9 ± 0.4 |
| O=NNC([O-])O | 45.8 ± 0.4 | -0.1 ± 0.4 |
| N#C[O-].O=NO.[H][H] | 63.0 ± 0.4 | -1.5 ± 0.4 |

* * *

N=CBr.O=P([O-])(O)O

| product | barrier (kcal/mol) | reaction energy (kcal/mol) |
|---|---|---|
| C#N.O=P(O)(O)O.[Br-] | 0.4 ± 0.6 | -25.8 ± 0.7 |
| NC(Br)OP(=O)([O-])O | 21.1 ± 0.6 | -4.7 ± 0.6 |
| O=P(O)(O)O.[Br-].[C-]#[NH+] | 24.2 ± 0.6 | -15.3 ± 0.6 |
| N=COP(=O)(O)O.[Br-] | 30.7 ± 0.6 | -18.7 ± 0.6 |

* * *

N=C[N+](=O)[O-].O=[N+]=O

| product | barrier (kcal/mol) | reaction energy (kcal/mol) |
|---|---|---|
| O=[N+](O)/C=N/[N+](=O)[O-] | 16.9 ± 0.6 | 7.5 ± 0.6 |

* * *

C#CCC=N.C=[NH2+]

| product | barrier (kcal/mol) | reaction energy (kcal/mol) |
|---|---|---|
| C#CCC=[NH2+].C=N | 0.3 ± 0.5 | -2.0 ± 0.5 |
| C#CC/C=[NH+]/CN | 12.2 ± 0.5 | -13.0 ± 0.5 |